[R]C1=CC(Br)C1 (ring opening): computed barriers for 6 substituents R (electronic energies, gas phase; lowest routes found; from a machine-learned potential, ±0.5 kcal/mol)

R = mercapto: SC1=CC(Br)C1 → C=C(S)/C=C/Br

barrier, kcal/mol
O=CC1=CC(Br)C1 → C=C(C=O)/C=C/Br: 32.0
SC1=CC(Br)C1 → C=C(S)/C=C/Br: 32.1
BrC1C=CC1 → C=C/C=C/Br: 32.1
CC(=O)CC1=CC(Br)C1 → C=C(/C=C/Br)CC(C)=O: 33.5
FCC1=CC(Br)C1 → C=C(/C=C/Br)CF: 34.3
CN(C)C1=CC(Br)C1 → C=C(/C=C/Br)N(C)C: 34.5